Calculated reaction energies (electronic energies, gas phase; products apart; ±0.6 kcal/mol)

CCC(Br)CCCCl

| product | reaction energy (kcal/mol) |
|---|---|
| Br.C/C=C/CCCCl | 22.1 |
| Br.CC/C=C/CCCl | 22.4 |
| C=CCC(Br)CC.Cl | 19.6 |
| CC[C@@H](Br)C[C@@H](C)Cl | -2.4 |
| CCC(CBr)CCCl | 3.8 |